Calculated barriers (gas phase, electronic energies; relative to separate molecules; closed-shell steps only; ±0.7 kcal/mol)

Reactant: C=C1NC1(F)F.O=NNCCO
Product: O=NNCCOCC1NC1(F)F
Barrier: 57 kcal/mol

Reactant: COC1=C(C)C1.CSC#CCO
Product: CO[C@H]1C[C@]1(C)C(=C=CO)SC
Barrier: 28 kcal/mol

Reactant: CC(O)N(N)SS
Product: CC=O.NNSS
Barrier: 50 kcal/mol

Reactant: CC(O)N(N)SS
Product: C.NN(C=O)SS
Barrier: 93 kcal/mol